[R]CC(=O)OC with formonitrile oxide: computed barriers against R (gas phase, electronic energies; relative to separate molecules; lowest routes found; ±3 kJ/mol)

R = aminomethyl: C#[N+][O-].COC(=O)CCN → CO/C=N\OC(=O)CCN

| R | barrier (kJ/mol) | reaction energy (kJ/mol) |
|---|---|---|
| ethyl | 155 | -89 |
| ethynyl | 166 | -89 |
| 2-hydroxyethyl | 160 | -86 |
| acetoxy | 165 | -90 |
| aminomethyl | 167 | -86 |